Lowest calculated barriers found (gas phase, no zero-point energy; products apart; from a machine-learned potential, ±0.8 kcal/mol)

{
  "reactant": "C=COC(/C=C/C#N)CCO",
  "reactions_kcal_mol": [
    {
      "product": "N#CC(/C=C/CCO)CC=O",
      "barrier": 31.7,
      "reaction_energy": -13.3,
      "type": "[3,3] sigmatropic shift"
    },
    {
      "product": "CC=O.N#C/C=C/C=C\\CO",
      "barrier": 46.1,
      "reaction_energy": 3.6,
      "type": "loss of acetaldehyde"
    },
    {
      "product": "CC=O.N#CC=C=CCCO",
      "barrier": 54.5,
      "reaction_energy": 18.4,
      "type": "loss of acetaldehyde"
    },
    {
      "product": "C=COC(C=C=C=N)CCO",
      "barrier": 108.1,
      "reaction_energy": 37.9
    }
  ]
}